Isomers by computed energy, kJ/mol (electronic energies, gas phase; best shapes found; ±2 kJ/mol)

C1SP2C[SiH]12 < C=P[SiH]1CS1 < SC[SiH]1C=P1
0, 36, 86

---

C/C(=N\S)NC=O < CN1OCNC1=S < CC1=NCON1S < CC12NCON1S2 < C=C1NCONS1
0, 136, 198, 219, 252

---

C[Si@]12CCC[C@H]1P2 < C[Si@H]1PC[C@@H]2C[C@@H]21 < C=C/C=C\[SiH](C)P < C[C@H]1C[C@@H]2[Si@@H](C)P12 < C=CC[C@H]1P[Si@@H]1C
0, 12, 64, 70, 95

---

C1CSC2=C(C1)CCC2 < C=CCC1CCCC1=S < S=CCCC1=CCCC1 < C=CSC1CCCC1=C
0, 87, 98, 113